Loss of isocyanic acid, calculated (gas phase, no zero-point energy; products apart; closed-shell steps only; ±0.7 kcal/mol)

(barrier, reaction energy; kcal/mol)
CO/C(C)=C(/C)C(N)=O>>C/C=C(\C)OC.N=C=O  69.2  +16.3
C=C=C(C)C(=N)O>>C=C=CC.N=C=O  76.4  +7.0
C=CC1(C(N)=O)C=NOCC1>>C/C=C1/C=NOCC1.N=C=O  55.7  +8.8
NC(=O)C(CO)CO>>N=C=O.OCCCO  90.8  +19.8
C=C(OC#N)C(C)OCC>>C#CC(C)OCC.N=C=O  47.9  +6.9
C=CC1(C(N)=O)C=NOCC1>>C=CC1C=NOCC1.N=C=O  86.8  +16.2